Easiest reactions found, calculated (gas phase, no zero-point energy; reactants and products apart)

Start: C=N/C=C1\CCO1

| product | barrier (kJ/mol) | reaction energy (kJ/mol) | kind |
|---|---|---|---|
| C1=NCC12CCO2 | 166 ± 2 | 41 ± 2 | ring closure (ring of 4) |
| C=[NH+][CH-]C1=CCO1 | 237 ± 2 | 127 ± 2 | [1,4] hydrogen shift |
| C=C=CN=C.C=O | 349 ± 3 | 123 ± 2 | retro-[2+2] cycloaddition |

Start: C=C(F)PC(C)OC

| product | barrier (kJ/mol) | reaction energy (kJ/mol) | kind |
|---|---|---|---|
| C=C(F)/P=C\C.CO | 201 ± 2 | 61 ± 2 | loss of methanol |
| C=COC.CC(F)=P | 211 ± 3 | 79 ± 2 |  |
| C=C=PC(C)OC.F | 260 ± 2 | 74 ± 2 | loss of hydrogen fluoride |
| C=C(F)[PH](=CC)OC | 268 ± 2 | 43 ± 2 | [1,2] shift of a group |
| COC(C)/P=C(\C)F | 280 ± 2 | -5 ± 2 | [1,3] hydrogen shift |
| C#CPC(C)OC.F | 286 ± 2 | 92 ± 2 | loss of hydrogen fluoride |
| C.C=C(F)/P=C/OC | 363 ± 9 | 52 ± 2 | loss of methane |

Start: C#CB(C)C#N.C#CCC1=CC1

| product | barrier (kJ/mol) | reaction energy (kJ/mol) | kind |
|---|---|---|---|
| C#C/C=C1\CC1C(=C)B(C)C#N | 43 ± 4 | -218 ± 4 | addition |
| CB(C#N)/C=C/C=C=CC1=CC1 | 89 ± 4 | -191 ± 4 | addition |